Reactions found by calculation (gas phase, electronic energies; reactants and products apart; closed-shell steps only; from a machine-learned potential)

C[C:1]#[C:2]C(=N)C(Cl)O[CH3:3] → C/[CH:1]=[C:2]1\C(=N)C(Cl)O[CH2:3]1 (rearrangement): broken C3–H4; formed C1–H4, C2–C3; activation energy 292 ± 9 kJ/mol   ΔE = -126 ± 3 kJ/mol

CO[CH:3](Cl)C(=N)[C:2]#[C:1]C → CO[C:3]1(Cl)C(=N)/[C:2]1=[CH:1]\C (rearrangement): broken C3–H4; formed C1–H4, C2–C3; activation energy 302 ± 9 kJ/mol   ΔE = 89 ± 3 kJ/mol

COC(Cl)C([C:2]#[C:1]C)=[NH:3] → COC(Cl)C1=[N:3][C:2]/1=[CH:1]/C (rearrangement): broken N3–H4; formed C1–H4, C2–N3; activation energy 373 ± 3 kJ/mol   ΔE = 98 ± 3 kJ/mol

C/C([NH:1]C)=[CH:2]\Cl.OC(=S)C([NH2:3])=[O:4] → C/C(=[N:1]/C)[CH2:2]Cl.OC(=S)C(=[NH:3])[OH:4] (exchange): broken N1–H5, N3–H6; formed C2–H6, H5–O4; activation energy 81 ± 4 kJ/mol   ΔE = 69 ± 4 kJ/mol

C/C([NH:1]C)=[CH:2]\Cl.NC(=O)[C:3](O)=[S:4] → C/C(=[N:1]/C)[C@H:2](Cl)[C@@:3](O)(C(N)=O)[SH:4] (addition): broken N1–H5; formed C2–C3, H5–S4; activation energy 98 ± 4 kJ/mol   ΔE = -34 ± 4 kJ/mol

C/C(=C\Cl)[NH:1]C.NC(=O)[C:2](O)=[S:3] → C/C(=C\Cl)[N:1](C)[C:2](O)(C(N)=O)[SH:3] (addition): broken N1–H4; formed N1–C2, H4–S3; activation energy 108 ± 4 kJ/mol   ΔE = -9 ± 4 kJ/mol

C/C([NH:1]C)=[CH:2]\Cl.NC(=O)[C:3](O)=[S:4] → C/C(=[N:1]/C)[C@H:2](Cl)[S:4][C@H:3](O)C(N)=O (addition): broken N1–H5; formed C2–S4, H5–C3; activation energy 138 ± 4 kJ/mol   ΔE = -24 ± 4 kJ/mol

C/C([NH:1]C)=[CH:2]\Cl.N[C:3](C(O)=S)=[O:4] → C/C(=[N:1]/C)[C@@H:2](Cl)[C@:3](N)(C(O)=S)[OH:4] (addition): broken N1–H5; formed C2–C3, H5–O4; activation energy 160 ± 4 kJ/mol   ΔE = 8 ± 4 kJ/mol

CCC1[CH2:1][NH+:2]1C[O:3]C → CCC1[CH2:1][O+:3](C)C[NH:2]1 ([1,3] shift of a group): broken C1–N2; formed C1–O3; activation energy 159 ± 2 kJ/mol   ΔE = 6 ± 2 kJ/mol

CC[CH:3]1[CH2:1][NH+:2]1COC → CC[CH2:3]/[CH:1]=[NH+:2]\COC (rearrangement): broken C1–H4, N2–C3; formed C3–H4; activation energy 193 ± 2 kJ/mol   ΔE = -46 ± 2 kJ/mol

CCC1[CH2:1][NH+:2]1[CH2:3]OC → CCC([CH3:1])/[NH+:2]=[CH:3]/OC (rearrangement): broken C1–N2, C3–H4; formed C1–H4; activation energy 296 ± 3 kJ/mol   ΔE = -110 ± 2 kJ/mol

CC[CH:3]1[CH2:1][NH+:2]1COC → CC[CH2:3][N+:2](COC)=[CH2:1] (rearrangement): broken C1–C3, N2–H4; formed C3–H4; activation energy 368 ± 9 kJ/mol   ΔE = -30 ± 2 kJ/mol

CCC1[CH2:1][NH+:2]1[CH2:3][O:4][CH3:5] → CCC([CH3:1])[NH+:2]([CH:3]=[O:4])[CH3:5] (rearrangement): broken C1–N2, C3–H6, O4–C5; formed C1–H6, N2–C5; activation energy 471 ± 2 kJ/mol   ΔE = -77 ± 2 kJ/mol